Computed reactions, easiest found (gas phase, electronic energies; products apart; closed-shell steps only; from a machine-learned potential)

Reactions of CC1(F)CNC=C(O)C1
→ CC1(F)CNCC(=O)C1: Ea = 2.79 ± 0.03 eV   energy change -0.36 ± 0.03 eV  ([1,3] hydrogen shift)
→ C=C(C)F.C=C(O)C=N: Ea = 2.84 ± 0.03 eV   energy change 1.28 ± 0.03 eV  (retro-[4+2] cycloaddition)
→ CC(C)(F)CNC=C=O: Ea = 4.15 ± 0.03 eV   energy change 0.83 ± 0.03 eV
→ C=N/C=C(/O)CC(C)F: Ea = 4.92 ± 0.03 eV   energy change 0.71 ± 0.03 eV


Reactions of C[C@@H]1NOCC[C@]1(Br)CO
→ C[C@@H]1NOCC[C@@]1(O)CBr: Ea = 2.61 ± 0.03 eV   energy change -0.05 ± 0.03 eV
→ C[C@H](N)[C@@](Br)(CO)CC=O: Ea = 2.64 ± 0.09 eV   energy change -1.30 ± 0.03 eV
→ CC(=N)C(Br)(CO)CCO: Ea = 2.70 ± 0.09 eV   energy change -1.30 ± 0.03 eV
→ C=C[C@](Br)(CO)[C@H](C)NO: Ea = 3.48 ± 0.03 eV   energy change 0.64 ± 0.03 eV
→ C=O.C[C@@H]1NOCC[C@H]1Br: Ea = 4.16 ± 0.03 eV   energy change 0.90 ± 0.03 eV  (loss of formaldehyde)